Addition, calculated (gas phase, no zero-point energy; relative to separate molecules; closed-shell steps only; machine-learned potential)

(barrier, reaction energy; kJ/mol)
C=COC.Cl/C=C\CCl | CO[C@H](C)[C@H](Cl)/C=C/Cl | 155 ± 3 | -97 ± 3
C=CC(=C)C.CC(=O)N/C=C/CCl | C=C(C)[C@H](C)[C@H](/C=C\Cl)NC(C)=O | 156 ± 4 | -76 ± 4
Cl.[SiH3]/C=C/CCl | [SiH3]CC(Cl)CCl | 159 ± 2 | -81 ± 2
CS.ClC/C=C/c1ccco1 | CSC(CCCl)c1ccco1 | 169 ± 9 | -82 ± 3
N#Cc1ccc(/C=C\CCl)cc1.S | N#Cc1ccc(C(S)CCCl)cc1 | 196 ± 9 | -82 ± 4
CC(=O)C/C=C\CCl.NN | CC(=O)CC(CCCl)NN | 202 ± 3 | -96 ± 3
C#C/C=C/CCl.CCO | C#CCC(CCl)OCC | 212 ± 3 | -68 ± 3
FC/C=C/CCl.NO | NOC(CCl)CCF | 215 ± 2 | -86 ± 2
COC(=O)/C=C\CCl.O=CO | COC(=O)C(CCCl)OC=O | 251 ± 3 | -60 ± 3
C=CO.CP(C)/C=C/CCl | CP(C)/C=C(/CCl)CCO | 399 ± 3 | -97 ± 3